Calculated reaction energies (gas phase, no zero-point energy; reactants and products apart; ±3 kJ/mol)

**CO[C@H](C)[C@](C)(F)PC**
* COC(C)/C(C)=P\C.F, energy change 46 kJ/mol  (loss of hydrogen fluoride)
* CO/C(C)=C(\C)PC.F, energy change 40 kJ/mol  (loss of hydrogen fluoride)
* C=C(PC)C(C)OC.F, energy change 55 kJ/mol  (loss of hydrogen fluoride)
* C=CC(C)(F)PC.CO, energy change 75 kJ/mol  (loss of methanol)
* COC(F)C(C)(C)PC, energy change -30 kJ/mol

* * *

**C=CNC(C)F.C=NC(=O)N=N**
* C[C@H](F)N[C@@H]1CCN=C(N=N)O1, energy change -133 kJ/mol  ([4+2] cycloaddition)
* C=N[C@H](N=N)OC/C=N/[C@H](C)F, energy change 6 kJ/mol  (addition)
* C=CNC(C)(F)C/N=C(\O)N=N, energy change -86 kJ/mol  (addition)

* * *

**C=C=C1CNCO1**
* C=CC(=O)CN=C, energy change -71 kJ/mol
* C=C=C(O)CN=C, energy change 30 kJ/mol